Easiest computed reactions found for O=C(O)CCc1ccccc1, by partner (electronic energies, gas phase; reactants and products apart; ±3 kJ/mol)

| partner | products | barrier (kJ/mol) | reaction energy (kJ/mol) |
|---|---|---|---|
| dimethylborane | CB(C)O.O=CCCc1ccccc1 | 62 | -113 |
| vinyl alcohol | CC(O)O/C(O)=C\Cc1ccccc1 | 189 | 23 |
| 1,3-butadiene | C=CC(C)OC(=O)CCc1ccccc1 | 156 | -56 |
| silane | O=CCCc1ccccc1.O[SiH3] | 206 | -51 |
| acetic acid | CC(=O)OC(O)(O)CCc1ccccc1 | 71 | 9 |